Calculated reaction energies (gas phase, no zero-point energy; reactants and products apart; closed-shell steps only; machine-learned potential, ±2 kJ/mol)

{
  "reactant": "FCC(F)(F)F.NO",
  "reactions_kj_mol": [
    {
      "product": "F.ONCC(F)(F)F",
      "reaction_energy": -46
    }
  ]
}